Lowest calculated barriers found (gas phase, electronic energies; products apart; from a machine-learned potential, ±0.8 kcal/mol)

Reactant: CC1OC(=O)C(=N)C(O)(O)O1
Product: CC(O)OC(=O)C(=N)C(=O)O
Barrier: 38.1 kcal/mol
Reaction energy: -2.9 kcal/mol

Reactant: CC1OC(=O)C(=N)C(O)(O)O1
Product: CC1OC(=O)C(=N)C(=O)O1.O
Barrier: 45.2 kcal/mol
Reaction energy: 9.1 kcal/mol

Reactant: CC1OC(=O)C(=N)C(O)(O)O1
Product: C=COC(O)(O)C(=N)C(=O)O
Barrier: 54.6 kcal/mol
Reaction energy: 14.1 kcal/mol

Reactant: CC1OC(=O)C(=N)C(O)(O)O1
Product: CC(=O)OC(=O)C(N)=C(O)O
Barrier: 62.6 kcal/mol
Reaction energy: -10.8 kcal/mol